[1,3] hydrogen shift, calculated (gas phase, electronic energies; closed-shell steps only; machine-learned potential, ±0.5 kcal/mol)

(barrier, reaction energy; kcal/mol)
C[BH2-][NH+]=C=NCCC(C)=O>>CBN/C=N/CCC(C)=O  16.0  -46.0
N#CCC(N)=S>>N#CCC(=N)S  40.1  +12.1
C#CCC(N)=S>>C#C/C=C(\N)S  52.7  +10.5
CC(C)CC(N)=S>>CC(C)/C=C(\N)S  59.6  +18.8
NC(=S)C[N+](=O)[O-]>>NC(=S)/C=[N+](\[O-])O  61.8  +5.6
CCCC(N)=S>>CC/C=C(/[NH3+])[S-]  74.8  +36.3